Loss of ethylene: 6 computed examples (gas phase, electronic energies; closed-shell steps only; from a machine-learned potential)

barrier in kcal/mol
CCOC#CC(C)CF>>C=C.CC(C=C=O)CF  34.3 ± 0.6
CCSC#CC1=NNN1>>C=C.S=C=CC1=NNN1  40.6 ± 0.6
CCO/C=C/CN>>C=C.NCCC=O  50.1 ± 0.5
C/C=C(/C)OC(=O)OCC>>C/C=C(/C)OC(=O)O.C=C  51.2 ± 0.4
C=C(PO/C=C/O)N(C)CC>>C/N=C(/C)PO/C=C/O.C=C  58.8 ± 0.8
C=COCF>>C=C.O=CF  95.4 ± 0.3